Calculated reactions and barriers (electronic energies, gas phase; reactants and products apart; machine-learned potential, ±0.6 kcal/mol)

CCOC[C:1](CN)([NH2:2])[OH:3]>>CCOC[C:1](CN)=[O:3].[NH3:2]
broken C1–N2, O3–H4; formed N2–H4
activation energy 41.8 kcal/mol; ΔE = 13.7 kcal/mol

CCO[CH2:1][C:2](N)(CN)[OH:3]>>CCO/[CH:1]=[C:2](/N)CN.[OH2:3]
broken C1–H4, C2–O3; formed O3–H4
activation energy 55.2 kcal/mol; ΔE = 19.5 kcal/mol

CCOC[C:1](CN)([NH2:2])[OH:3]>>CCOC[C:1](CN)=[NH:2].[OH2:3]
broken C1–O3, N2–H4; formed O3–H4
activation energy 55.7 kcal/mol; ΔE = 15.4 kcal/mol

CCOC[C:1](N)([OH:2])[CH2:3]N>>CCOC/[C:1](N)=[CH:3]/N.[OH2:2]
broken C1–O2, C3–H4; formed O2–H4
activation energy 59.8 kcal/mol; ΔE = 15.0 kcal/mol

CCOC[C:1](O)([NH2:2])[CH2:3]N>>CCOC/[C:1](O)=[CH:3]/N.[NH3:2]
broken C1–N2, C3–H4; formed N2–H4
activation energy 70.8 kcal/mol; ΔE = 19.2 kcal/mol

C[SiH2][CH:2]=[CH2:1].O=[C:3]=[C:4]1COC1>>C[SiH2][CH:2]1[CH2:1][C:3](=O)[C:4]12COC2
formed C1–C3, C2–C4
activation energy 18.4 kcal/mol; ΔE = -33.7 kcal/mol

C=C[SiH2:1]C.O=[C:2]=[C:3]1COC1>>C=C[SiH:1](C)[C:3]1([CH:2]=O)COC1
broken Si1–H4; formed Si1–C3, H4–C2
activation energy 21.8 kcal/mol; ΔE = -38.7 kcal/mol

C[SiH2][CH:2]=[CH2:1].O=[C:3]=C1CO[CH2:4]1>>C[SiH2][CH:2]([CH3:1])[C:3](=O)C1=[CH:4]OC1
broken C4–H5; formed C1–H5, C2–C3
activation energy 30.2 kcal/mol; ΔE = -40.6 kcal/mol

C[SiH2][CH:2]=[CH2:1].O=[C:3]=[C:4]1COC1>>C[SiH2][CH:2]1[CH2:1][C:4]2(COC2)[C:3]1=O
formed C1–C4, C2–C3
activation energy 41.2 kcal/mol; ΔE = -37.0 kcal/mol